Easiest reactions found, calculated (gas phase, electronic energies; products apart; from a machine-learned potential)

Reactions of C=C(/C=C/CC)CCN
→ CCC1C=C(CCN)C1: ΔE = +10.5 ± 0.6 kcal/mol, activation energy 45.5 ± 0.6 kcal/mol
→ C=C(C)/C=C/CC.C=N: ΔE = +21.1 ± 0.6 kcal/mol, activation energy 52.8 ± 0.6 kcal/mol
→ C=C1CCNC1CCC: ΔE = -6.8 ± 0.6 kcal/mol, activation energy 64.0 ± 0.6 kcal/mol
→ CC/C=C/[C@]1(C)C[C@@H]1N: ΔE = +7.1 ± 0.6 kcal/mol, activation energy 65.5 ± 2.1 kcal/mol